Computed activation energies (gas phase, no zero-point energy; relative to separate molecules; closed-shell steps only)

Reactions of C[C@H]1CC[C@@]1(C)PO
1. C=C(C)PO.C=CC; Ea = 2.69 ± 0.09 eV  (retro-[2+2] cycloaddition)
2. CCC(C)/C(C)=P\O; Ea = 3.43 ± 0.02 eV
3. C.CC1CC/C1=P\O; Ea = 3.95 ± 0.09 eV  (loss of methane)

* * *

Reactions of C=CN=C=C=C1CCO1
1. [C]1N=CC/C1=C1/CCO1; Ea = 2.17 ± 0.03 eV  (ring closure (ring of 5))
2. C=C=C=C=NC=C.C=O; Ea = 2.67 ± 0.03 eV  (retro-[2+2] cycloaddition)
3. C=CNC#CC1=CCO1; Ea = 3.05 ± 0.03 eV  ([1,5] hydrogen shift)

* * *

Reactions of CCC(C=N)N(C)C
1. C=C.CN(C)/C=C\N; Ea = 2.56 ± 0.03 eV  (loss of ethylene)
2. CC/C(=C\N)N(C)C; Ea = 3.04 ± 0.02 eV  ([1,3] hydrogen shift)
3. CCC(C#N)N(C)C.[H][H]; Ea = 4.45 ± 0.09 eV  (loss of hydrogen)

* * *

Reactions of CO[C@H]1C[C@H](C)C=C=C1C
1. C=O.CC1=CCC(C)C=C1; Ea = 1.93 ± 0.02 eV  (loss of formaldehyde)
2. C=COC.CC#C/C=C\C; Ea = 2.14 ± 0.02 eV  (retro-[4+2] cycloaddition)

* * *

Reactions of N=NC1(F)C=COC1
1. FC1=CCOC1.N#N; Ea = 0.99 ± 0.02 eV  (loss of nitrogen)
2. F.N=Nc1ccoc1; Ea = 2.31 ± 0.02 eV  (loss of hydrogen fluoride)
3. N=NC/C(F)=C\C=O; Ea = 2.91 ± 0.09 eV

* * *

Reactions of C[C@]1([C@H](N)Cl)N[C@@H](S)O1
1. C[C@]1(C=N)N[C@@H](S)O1.Cl; Ea = 1.39 ± 0.03 eV  (loss of hydrogen chloride)
2. CC(=O)C(N)Cl.N=CS; Ea = 1.49 ± 0.03 eV  (retro-[2+2] cycloaddition)
3. C[C@]1(Cl)N[C@@H](S)O[C@@H]1N; Ea = 1.76 ± 0.03 eV
4. CC(=N)C(N)Cl.O=CS; Ea = 1.79 ± 0.03 eV  (retro-[2+2] cycloaddition)
5. C[C@@](O)(NC=S)[C@H](N)Cl; Ea = 1.80 ± 0.03 eV

* * *

Reactions of NC1CN=C1F.O=c1ccso1
1. O=C(/C=C\SO)NC1CN=C1F; Ea = 1.26 ± 0.04 eV
2. O[C@]1(N[C@@H]2CN=C2F)C=CSO1; Ea = 1.84 ± 0.04 eV  (addition)
3. N[C@H]1CN2[C@H]3C=C(OS3)O[C@]12F; Ea = 2.67 ± 0.04 eV  ([4+2] cycloaddition)

* * *

Reactions of CC(C)/C=C/P.CC1=CC1(O)F
1. CC(C)[C@H](C=P)[C@@]1(C)C[C@@]1(O)F; Ea = 0.98 ± 0.04 eV  (addition)
2. C=C1[C@H]([C@H](P)CC(C)C)[C@]1(O)F; Ea = 1.65 ± 0.04 eV  (addition)